Calculated start, saddle point and product (electronic energies, gas phase; ±0.6 kcal/mol)

COCOC(C)NC=O → COCOC(C)/N=C/O ([1,3] hydrogen shift)

20
reactant, positions in Å
C -0.049 -2.595 1.225
O -0.674 -1.405 0.789
C -0.061 -0.278 1.362
O -0.637 0.872 0.848
C -0.538 1.001 -0.568
C -1.225 2.299 -0.915
N 0.823 0.983 -1.021
C 1.428 -0.117 -1.542
O 2.605 -0.189 -1.820
H 1.006 -2.616 0.936
H -0.568 -3.423 0.751
H -0.120 -2.702 2.311
H -0.232 -0.249 2.441
H 1.017 -0.313 1.160
H -1.038 0.153 -1.035
H -2.244 2.288 -0.537
H -0.698 3.134 -0.454
H -1.238 2.437 -1.993
H 1.421 1.768 -0.809
H 0.723 -0.948 -1.697

20
transition state, 47.0 kcal/mol above the reactant
C -0.087 -2.579 1.294
O -0.715 -1.405 0.825
C -0.121 -0.260 1.389
O -0.709 0.876 0.860
C -0.616 0.990 -0.554
C -1.228 2.320 -0.912
N 0.754 0.916 -0.995
C 1.340 -0.092 -1.572
O 2.573 0.198 -1.763
H 0.970 -2.602 1.011
H -0.599 -3.421 0.839
H -0.160 -2.660 2.381
H -0.299 -0.223 2.466
H 0.959 -0.282 1.192
H -1.167 0.165 -1.009
H -2.247 2.369 -0.537
H -0.645 3.122 -0.463
H -1.235 2.447 -1.992
H 2.040 1.259 -1.169
H 0.892 -1.037 -1.861

20
product, 12.1 kcal/mol relative to the reactant
C -0.065 -2.576 1.381
O -0.720 -1.432 0.882
C -0.171 -0.258 1.434
O -0.791 0.849 0.881
C -0.624 0.974 -0.523
C -1.371 2.218 -0.932
N 0.786 1.102 -0.843
C 1.274 0.188 -1.564
O 2.561 0.188 -1.946
H 0.999 -2.568 1.127
H -0.535 -3.442 0.926
H -0.164 -2.646 2.469
H -0.366 -0.213 2.508
H 0.911 -0.246 1.251
H -1.053 0.088 -1.004
H -2.420 2.122 -0.660
H -0.946 3.081 -0.426
H -1.291 2.361 -2.008
H 2.953 0.988 -1.576
H 0.735 -0.676 -1.948

Changing bonds at start, saddle and product (Å; atoms numbered as listed): N7-H19 1.01, 1.34, 2.29; O9-H19 2.50, 1.33, 0.97